Lowest calculated barriers found (electronic energies, gas phase; products apart; ±0.6 kcal/mol)

Start: C[C@@]1(N)[C@@H]2[C@H]1C[C@@H]2Cl

| product | barrier (kcal/mol) | reaction energy (kcal/mol) | kind |
|---|---|---|---|
| C=CC(C)(N)/C=C/Cl | 46.6 | -9.6 |  |
| CC(=N)[C@H]1C[C@@H](Cl)C1 | 57.0 | -18.2 |  |
| CC(=N)[C@@H]1CC[C@@H]1Cl | 60.6 | -17.8 |  |
| C=C1[C@H]2[C@@H](Cl)C[C@@H]12.N | 76.6 | +25.2 | loss of ammonia |